Computed reactions and barriers (gas phase, electronic energies; products apart; closed-shell steps only)

reactant: C=C[SiH2:1][N:2](C)[NH:3]C(C)C
product: C=C[SiH:1]([NH:2]C)[NH:3]C(C)C
bonds: broken Si1-H4, N2-N3; formed Si1-N3, N2-H4
reaction energy: -50.6 ± 0.6 kcal/mol
barrier: 58.7 ± 0.6 kcal/mol

reactant: C=[CH:1][SiH2:2][N:3](C)[NH:4]C(C)C
product: C=[CH:1][N:3](C)[SiH2:2][NH:4]C(C)C
bonds: broken C1-Si2, N3-N4; formed C1-N3, Si2-N4
reaction energy: -43.6 ± 0.6 kcal/mol
barrier: 62.3 ± 0.7 kcal/mol

reactant: C=C[SiH2][N:1]([CH3:2])[NH:3]C(C)C
product: C=C[SiH2][N:1]=[CH2:2].CC(C)[NH2:3]
bonds: broken N1-N3, C2-H4; formed N3-H4
reaction energy: -1.7 ± 0.6 kcal/mol
barrier: 67.9 ± 0.6 kcal/mol

reactant: C=[CH:1][SiH2:2]N(C)NC(C)C
product: C=[CH2:1].CC(C)N[N+](C)=[SiH-:2]
bonds: broken C1-Si2, Si2-H3; formed C1-H3
reaction energy: 35.8 ± 0.6 kcal/mol
barrier: 71.8 ± 2.1 kcal/mol

reactant: CCC(N)(CC)C(C)([NH2:1])[SH:2]
product: CCC(N)(CC)C(C)([NH3+:1])[S-:2]
bonds: broken S2-H3; formed N1-H3
reaction energy: 14.1 ± 0.7 kcal/mol
barrier: 28.2 ± 0.7 kcal/mol

reactant: CCC(N)(CC)[C:1](S)([CH3:2])[NH2:3]
product: CCC(N)(CC)[C:1](S)=[NH:3].[CH4:2]
bonds: broken C1-C2, N3-H4; formed C2-H4
reaction energy: 10.1 ± 0.7 kcal/mol
barrier: 81.8 ± 2.1 kcal/mol

reactant: CCC(N)([CH2:1]C)[C:2](C)([NH2:3])[SH:4]
product: CC[C@](N)([C@@H:1](C)[SH:4])[C-:2](C)[NH3+:3]
bonds: broken C1-H5, C2-S4; formed C1-S4, N3-H5
reaction energy: 60.2 ± 0.7 kcal/mol
barrier: 104.6 ± 0.9 kcal/mol

reactant: C=C(C)/C(=N/[CH2:1]C)[N:2](C)[CH3:3]
product: C=C(C)C(/N=[CH:1]\C)=[N:2]\C.[CH4:3]
bonds: broken C1-H4, N2-C3; formed C3-H4
reaction energy: 8.0 ± 0.7 kcal/mol
barrier: 76.5 ± 0.7 kcal/mol